Calculated reactions (electronic energies, gas phase; reactants and products apart; closed-shell steps only)

reactant: CO[NH:1][CH:2]1C[CH2:3]1
product: CO/[N:1]=[CH:2]/C[CH3:3]
bonds: broken N1–H4, C2–C3; formed C3–H4
barrier: 2.67 ± 0.02 eV
reaction energy: -0.93 ± 0.02 eV


reactant: CO/C(=N/[CH3:1])[C:2](F)(OC)[Br:3]
product: CO/C(N=[CH2:1])=[C:2](\F)OC.[BrH:3]
bonds: broken C1–H4, C2–Br3; formed Br3–H4
barrier: 2.10 ± 0.03 eV
reaction energy: 1.38 ± 0.03 eV

reactant: COC(F)(Br)/C(=[N:1]\C)[O:2][CH3:3]
product: COC(F)(Br)C([N:1](C)[CH3:3])=[O:2]
bonds: broken O2–C3; formed N1–C3
barrier: 2.35 ± 0.03 eV
reaction energy: -0.79 ± 0.03 eV

reactant: C/N=C(/OC)[C:1](Br)([F:2])[O:3][CH3:4]
product: C/N=C(/OC)[C:1](Br)=[O:3].[F:2][CH3:4]
bonds: broken C1–F2, O3–C4; formed F2–C4
barrier: 3.17 ± 0.03 eV
reaction energy: 0.21 ± 0.03 eV


reactant: N#C[C:1]1(N=[S:2])C[CH2:3]1
product: N#C[C:1]1=N[S:2][CH2:3]C1
bonds: broken C1–C3; formed S2–C3
barrier: 0.87 ± 0.09 eV
reaction energy: -1.91 ± 0.09 eV


reactant: CC/[CH:2]=C(\C=[CH2:1])CCO
product: CC[CH:2]1C(CCO)=C[CH2:1]1
bonds: formed C1–C2
barrier: 2.13 ± 0.02 eV
reaction energy: 0.31 ± 0.02 eV

reactant: CC/C=C(/CC[OH:3])[CH:2]=[CH2:1]
product: CCC=C1CC[O:3][CH2:1][CH2:2]1
bonds: broken O3–H4; formed C1–O3, C2–H4
barrier: 2.89 ± 0.02 eV
reaction energy: -0.46 ± 0.02 eV

reactant: C=C/[C:1](CC[OH:3])=[CH:2]\CC
product: C=C[C@@H:1]1CC[O:3][C@H:2]1CC
bonds: broken O3–H4; formed C1–H4, C2–O3
barrier: 3.18 ± 0.02 eV
reaction energy: -0.33 ± 0.02 eV

reactant: CC/[CH:2]=C(\C=[CH2:1])CC[OH:3]
product: CC[CH:2]1/C(=C\[CH3:1])CC[O:3]1
bonds: broken O3–H4; formed C1–H4, C2–O3
barrier: 3.36 ± 0.02 eV
reaction energy: -0.43 ± 0.02 eV


reactant: C=C=C1C[C@@:1](C)([OH:2])[S:3][C@@H]1F
product: C=C=C(C[C:1](C)=[O:2])C(F)[SH:3]
bonds: broken C1–S3, O2–H4; formed S3–H4
barrier: 1.96 ± 0.03 eV
reaction energy: 0.37 ± 0.03 eV

reactant: C=[C:1]=C1[C@@H](F)S[C@:3](C)([OH:4])[CH2:2]1
product: C=[CH:1]C(C(F)S[C:3](C)=[O:4])=[CH2:2]
bonds: broken C2–C3, O4–H5; formed C1–H5
barrier: 2.13 ± 0.03 eV
reaction energy: -0.46 ± 0.03 eV

reactant: C[C@@]1(O)CC(=C=[CH2:1])[C@@H:2]([F:3])S1
product: CC1(O)CC(C#[CH:1])=[CH:2]S1.[FH:3]
bonds: broken C1–H4, C2–F3; formed F3–H4
barrier: 2.43 ± 0.03 eV
reaction energy: 0.40 ± 0.03 eV

reactant: C=C=C1C[C@:1](O)([CH3:2])[S:3][C@@H]1F
product: C=C=C(C[C:1](O)=[CH2:2])C(F)[SH:3]
bonds: broken C1–S3, C2–H4; formed S3–H4
barrier: 2.53 ± 0.03 eV
reaction energy: 0.86 ± 0.03 eV

reactant: C=C=C1C[C@@:1]([CH3:2])([OH:3])S[C@@H]1F
product: C=C=C1C[C:1](=[CH2:2])SC1F.[OH2:3]
bonds: broken C1–O3, C2–H4; formed O3–H4
barrier: 3.03 ± 0.03 eV
reaction energy: 0.70 ± 0.03 eV

reactant: C=C=C1[C@@H](F)S[C@:2](C)([OH:3])[CH2:1]1
product: C=C=C(C(F)S[C:2](C)=[O:3])[CH3:1]
bonds: broken C1–C2, O3–H4; formed C1–H4
barrier: 3.89 ± 0.03 eV
reaction energy: 0.08 ± 0.03 eV


reactant: CN1C(=N)C(C)(C)C[CH:2]([Br:3])[CH2:1]1
product: CN1C(=N)C(C)(C)C[CH:2]=[CH:1]1.[BrH:3]
bonds: broken C1–H4, C2–Br3; formed Br3–H4
barrier: 2.31 ± 0.03 eV
reaction energy: 0.59 ± 0.03 eV

reactant: CC1(C)CC(Br)C[N:1](C)[C:2]1=[NH:3]
product: CC(C)(CC(Br)C[NH:1]C)[C:2]#[N:3]
bonds: broken N1–C2, N3–H4; formed N1–H4
barrier: 2.68 ± 0.03 eV
reaction energy: 0.45 ± 0.03 eV

reactant: CC1(C)CC(Br)C[N:2]([CH3:1])[C:3]1=N
product: CC(C)(CC(Br)C[N:2]=[CH2:1])[CH:3]=N
bonds: broken C1–H4, N2–C3; formed C3–H4
barrier: 4.27 ± 0.09 eV
reaction energy: 1.23 ± 0.03 eV

reactant: CN1CC(Br)C[C:1](C)(C)[C:2]1=[NH:3]
product: CN(CC(Br)C[CH:1](C)C)[C:2]#[N:3]
bonds: broken C1–C2, N3–H4; formed C1–H4
barrier: 4.57 ± 0.03 eV
reaction energy: 0.68 ± 0.03 eV


reactant: O=CC(=[NH:1])[O:2][S:3]N=[C:4]=CCBr
product: O=CC([NH:1]/[C:4](=C/CBr)N=[S:3])=[O:2]
bonds: broken O2–S3; formed N1–C4
barrier: 0.72 ± 0.04 eV
reaction energy: -0.97 ± 0.09 eV

reactant: O=CC(=[NH:1])[O:2][S:3]N=[C:4]=CCBr
product: O=CC([NH:1]/[C:4](=C\CBr)N=[S:3])=[O:2]
bonds: broken O2–S3; formed N1–C4
barrier: 0.78 ± 0.04 eV
reaction energy: -0.99 ± 0.09 eV


reactant: CC(=C/C(C)=[C:2](\F)Cl)[CH3:1]
product: CC(/C=C(/C)[CH:2](F)Cl)=[CH2:1]
bonds: broken C1–H3; formed C2–H3
barrier: 1.73 ± 0.03 eV
reaction energy: -0.01 ± 0.03 eV

reactant: C/C(=C(/F)Cl)[CH:3]=[C:1](C)[CH3:2]
product: C/C(=C(/F)Cl)[C@H:3]1[C@@H:1](C)[CH2:2]1
bonds: broken C2–H4; formed C1–H4, C2–C3
barrier: 3.16 ± 0.03 eV
reaction energy: 0.46 ± 0.03 eV


reactant: CB[C:2](O)=[C:3]=O.CN(C)[SiH2:1]C
product: CB[C@@:2](O)([Si@H:1](C)N(C)C)[CH:3]=O
bonds: broken Si1–H4; formed Si1–C2, H4–C3
barrier: 0.57 ± 0.03 eV
reaction energy: -1.39 ± 0.03 eV


reactant: C[C:3](CO)([O:2]C(O)=[CH2:1])[CH2:4]C
product: C/[C:3](CO)=[CH:4]\C.OC([CH3:1])=[O:2]
bonds: broken O2–C3, C4–H5; formed C1–H5
barrier: 1.49 ± 0.02 eV
reaction energy: -0.45 ± 0.02 eV

reactant: CC[C:3](CO)([O:2]C(O)=[CH2:1])[CH3:4]
product: CC[C:3](CO)=[CH2:4].OC([CH3:1])=[O:2]
bonds: broken O2–C3, C4–H5; formed C1–H5
barrier: 1.60 ± 0.02 eV
reaction energy: -0.38 ± 0.02 eV

reactant: CC[C:3](C)([O:2]C(O)=[CH2:1])[CH2:4]O
product: CC/[C:3](C)=[CH:4]/O.OC([CH3:1])=[O:2]
bonds: broken O2–C3, C4–H5; formed C1–H5
barrier: 1.69 ± 0.02 eV
reaction energy: -0.57 ± 0.02 eV

reactant: C=[C:1]([OH:2])[O:3]C(C)(CC)CO
product: C=[C:1]=[O:2].CCC(C)(CO)[OH:3]
bonds: broken C1–O3, O2–H4; formed O3–H4
barrier: 1.97 ± 0.02 eV
reaction energy: 0.49 ± 0.02 eV

reactant: CCC(C)(CO)OC(=[CH2:1])[OH:2]
product: CCC(C)(CO)OC([CH3:1])=[O:2]
bonds: broken O2–H3; formed C1–H3
barrier: 2.08 ± 0.02 eV
reaction energy: -1.19 ± 0.02 eV

reactant: CCC(C)(C[OH:3])O[C:2](O)=[CH2:1]
product: CC[C@]1(C)C[O:3][C@:2](O)([CH3:1])O1
bonds: broken O3–H4; formed C1–H4, C2–O3
barrier: 2.20 ± 0.02 eV
reaction energy: -1.00 ± 0.02 eV


reactant: Cl[C@@H]1[C@H]2C[C@@]12[NH2:1].O=C(O)[C:3](S)=[CH2:2]
product: O=C(O)[C@H:3](S)[CH2:2][NH:1][C@@]12C[C@@H]1[C@H]2Cl
bonds: broken N1–H4; formed N1–C2, H4–C3
barrier: 1.73 ± 0.04 eV
reaction energy: -0.64 ± 0.04 eV


reactant: [SiH3][C@H:1]1[CH2:2][C@H:3]1CCl
product: [SiH3][CH2:1]/[CH:2]=[CH:3]\CCl
bonds: broken C1–C3, C2–H4; formed C1–H4
barrier: 2.89 ± 0.09 eV
reaction energy: -0.23 ± 0.02 eV

reactant: [SiH3][C@@H:1]1C[C@@H:2]1[CH2:3]Cl
product: [SiH3][CH2:1]C/[CH:2]=[CH:3]/Cl
bonds: broken C1–C2, C3–H4; formed C1–H4
barrier: 3.39 ± 0.09 eV
reaction energy: -0.17 ± 0.02 eV